Easiest reactions found, calculated (gas phase, electronic energies; products apart)

Reactant: CN[Si]1(C)CN1
Product: [CH2-]/[NH+]=[Si](/C)NC
Reaction energy: 1.11 ± 0.02 eV
Barrier: 1.90 ± 0.09 eV

Reactant: CN[Si]1(C)CN1
Product: C/N=[Si](\C)CN
Reaction energy: 1.07 ± 0.02 eV
Barrier: 2.19 ± 0.02 eV

Reactant: CN[Si]1(C)CN1
Product: C/N=[Si](\C)NC
Reaction energy: 0.12 ± 0.02 eV
Barrier: 2.30 ± 0.02 eV

Reactant: CN[Si]1(C)CN1
Product: CN[SiH](C)C=N
Reaction energy: 0.09 ± 0.02 eV
Barrier: 2.45 ± 0.02 eV

Reactant: CN[Si]1(C)CN1
Product: C=[Si](CN)NC
Reaction energy: 1.06 ± 0.02 eV
Barrier: 2.56 ± 0.02 eV

Reactant: CN[Si]1(C)CN1
Product: C.C/N=[Si]1/CN1
Reaction energy: 2.39 ± 0.02 eV
Barrier: 3.51 ± 0.02 eV

Reactant: CC(C)[C@](C)(Cl)[C@H](C)F
Product: C/C(F)=C(/C)C(C)C.Cl
Reaction energy: 0.77 ± 0.03 eV
Barrier: 2.31 ± 0.03 eV

Reactant: CC(C)[C@](C)(Cl)[C@H](C)F
Product: C=CC(C)(Cl)C(C)C.F
Reaction energy: 0.69 ± 0.03 eV
Barrier: 2.81 ± 0.03 eV

Reactant: CC(C)[C@](C)(Cl)[C@H](C)F
Product: C=CC.C[C@@H](Cl)[C@H](C)F
Reaction energy: 1.05 ± 0.03 eV
Barrier: 4.68 ± 0.03 eV

Reactant: C=C(F)C1=CCN1C
Product: C=C/C(=N/C)C(=C)F
Reaction energy: -0.62 ± 0.02 eV
Barrier: 1.32 ± 0.02 eV

Reactant: C=C(F)C1=CCN1C
Product: C=NCC=C=C(C)F
Reaction energy: 0.11 ± 0.02 eV
Barrier: 2.60 ± 0.02 eV

Reactant: C=C(F)C1=CCN1C
Product: C.C=C(F)C1=NC=C1
Reaction energy: 1.78 ± 0.02 eV
Barrier: 3.62 ± 0.09 eV

Reactant: C=C=C(O)CC([SiH3])C(C)=N
Product: C=C1C(=O)C[C@H]([SiH3])[C@@]1(C)N
Reaction energy: -1.51 ± 0.03 eV
Barrier: 1.22 ± 0.03 eV

Reactant: C=C=C(O)CC([SiH3])C(C)=N
Product: C=C[C@]1(O)C[C@]1([SiH3])C(C)=N
Reaction energy: -0.28 ± 0.03 eV
Barrier: 1.98 ± 0.03 eV

Reactant: C=C=C(O)CC([SiH3])C(C)=N
Product: C=C[C@]1(O)CC(=N)[C@H]([SiH3])C1
Reaction energy: -1.15 ± 0.03 eV
Barrier: 2.19 ± 0.03 eV

Reactant: C=C=C(O)CC([SiH3])C(C)=N
Product: C.C=C=C1CC([SiH3])C(=N)O1
Reaction energy: 0.19 ± 0.03 eV
Barrier: 3.79 ± 0.03 eV

Reactant: C=C=C(O)CC([SiH3])C(C)=N
Product: C=C=C=O.CC(=N)C(C)[SiH3]
Reaction energy: 0.94 ± 0.03 eV
Barrier: 4.06 ± 0.03 eV

Reactant: CC1=C=C(C)OC=NC1
Product: CC#CC1(C)CN1C=O
Reaction energy: -0.15 ± 0.03 eV
Barrier: 1.14 ± 0.03 eV

Reactant: CC1=C=C(C)OC=NC1
Product: [C-]#[N+]CC(C)=C=C(C)O
Reaction energy: -0.04 ± 0.03 eV
Barrier: 2.05 ± 0.03 eV

Reactant: CC1=C=C(C)OC=NC1
Product: C=C(C#CC)CNC=O
Reaction energy: -0.94 ± 0.03 eV
Barrier: 2.91 ± 0.03 eV

Reactant: CC1=C=C(C)OC=NC1
Product: CC1=C=C(C)O[C]NC1
Reaction energy: 1.42 ± 0.03 eV
Barrier: 3.36 ± 0.03 eV

Reactant: CC1CSC(O)=NN1C
Product: CC1CSC(=O)NN1C
Reaction energy: -0.35 ± 0.03 eV
Barrier: 1.60 ± 0.03 eV

Reactant: CC1CSC(O)=NN1C
Product: C/N=N/C(O)=S.C=CC
Reaction energy: 1.61 ± 0.03 eV
Barrier: 2.37 ± 0.03 eV

Reactant: CC1CSC(O)=NN1C
Product: CC(CS)N(C)N=C=O
Reaction energy: 0.49 ± 0.03 eV
Barrier: 2.58 ± 0.03 eV

Reactant: CC1CSC(O)=NN1C
Product: C=CCSC(O)/N=N/C
Reaction energy: 1.18 ± 0.03 eV
Barrier: 3.04 ± 0.03 eV

Reactant: CC1CSC(O)=NN1C
Product: C=NC(C)CSC(=N)O
Reaction energy: -0.25 ± 0.03 eV
Barrier: 3.13 ± 0.03 eV

Reactant: OCC1=CCC=C1
Product: OCC1=CC=CC1
Reaction energy: -0.01 ± 0.01 eV
Barrier: 1.29 ± 0.01 eV

Reactant: OCC1=CCC=C1
Product: C1=CC2(CC1)CO2
Reaction energy: 0.58 ± 0.01 eV
Barrier: 2.95 ± 0.01 eV

Reactant: OCC1=CCC=C1
Product: C1=CCC=C1.C=O
Reaction energy: 0.89 ± 0.01 eV
Barrier: 3.98 ± 0.01 eV

Reactant: OCC1=CCC=C1
Product: C1=C2COC2CC1
Reaction energy: 1.30 ± 0.01 eV
Barrier: 4.02 ± 0.01 eV

Reactant: C=C(O)C(C)(S)CCO
Product: C[C@@]1(CCO)S[C@]1(C)O
Reaction energy: -0.32 ± 0.03 eV
Barrier: 1.73 ± 0.03 eV

Reactant: C=C(O)C(C)(S)CCO
Product: C[C@@]1(O)OCC[C@]1(C)S
Reaction energy: -0.84 ± 0.03 eV
Barrier: 2.16 ± 0.03 eV

Reactant: C=C(O)C(C)(S)CCO
Product: C=C(O)C(=C)CCO.S
Reaction energy: 0.73 ± 0.03 eV
Barrier: 2.81 ± 0.09 eV

Reactant: C=C(O)C(C)(S)CCO
Product: C=C1OCCC1(C)S.O
Reaction energy: 0.00 ± 0.03 eV
Barrier: 3.00 ± 0.03 eV

Reactant: C=C(O)C(C)(S)CCO
Product: C=C(O)C(C)=S.CCO
Reaction energy: 0.50 ± 0.03 eV
Barrier: 3.26 ± 0.03 eV

Reactant: C=C(O)C(C)(S)CCO
Product: C#CC(C)(S)CCO.O
Reaction energy: 1.37 ± 0.03 eV
Barrier: 3.52 ± 0.03 eV

Reactant: C=C(O)C(C)(S)CCO
Product: C=C(O)C(C)(C)S.C=O
Reaction energy: 0.74 ± 0.03 eV
Barrier: 4.16 ± 0.03 eV